Lowest calculated barriers found (gas phase, electronic energies; relative to separate molecules; products apart, ions in contact)

C#CNCOC

| product | barrier (kcal/mol) | reaction energy (kcal/mol) | kind |
|---|---|---|---|
| C#CN=C.CO | 54.5 ± 0.4 | 17.7 ± 0.4 | loss of methanol |
| [C]1CCOCN1 | 61.6 ± 0.4 | -3.6 ± 0.4 |  |
| C=C/N=C/OC | 74.6 ± 0.4 | -32.6 ± 0.4 |  |
| C=C=NCOC | 76.1 ± 0.4 | -13.3 ± 0.4 |  |
| C#COC.C=N | 79.7 ± 0.4 | 26.8 ± 0.4 |  |
| C=O.CC=C=N | 84.6 ± 0.5 | -7.1 ± 0.4 | loss of formaldehyde |

OC1C=NC=C1[SiH3]

| product | barrier (kcal/mol) | reaction energy (kcal/mol) | kind |
|---|---|---|---|
| OC1=C([SiH3])C=NC1 | 23.8 ± 0.5 | -11.8 ± 0.5 | [1,5] hydrogen shift |
| OC1=CN=CC1[SiH3] | 27.1 ± 0.5 | -7.0 ± 0.5 | [1,5] hydrogen shift |
| OC1C=C([SiH3])C=N1 | 43.3 ± 0.5 | -4.3 ± 0.5 | [1,5] shift of a group |
| OC1([SiH3])C=CN=C1 | 57.5 ± 0.5 | 2.6 ± 0.5 | [1,5] shift of a group |
| [SiH3][C@H]1C=N[C@@H]2O[C@H]12 | 65.3 ± 0.5 | 11.3 ± 0.5 |  |
| OC1CN=CC1=[SiH2] | 65.6 ± 0.5 | 14.4 ± 0.5 | [1,5] hydrogen shift |

NCPN.[O-]c1n[s+]oc1O

| product | barrier (kcal/mol) | reaction energy (kcal/mol) | kind |
|---|---|---|---|
| NCP=[NH2+].[O-]C1=C(O)OSN1 | 32.6 ± 2.1 | 30.6 ± 2.1 | hydrogen transfer between molecules |

C=C(C)OC(S)OC

| product | barrier (kcal/mol) | reaction energy (kcal/mol) | kind |
|---|---|---|---|
| CC(C)=O.COC=S | 28.2 ± 0.6 | -8.7 ± 0.6 | loss of acetone |
| C=C(C)O.COC=S | 40.7 ± 0.6 | 2.3 ± 0.6 |  |
| C=C(C)OC=S.CO | 41.3 ± 0.6 | 10.9 ± 0.6 | loss of methanol |
| C=C(C)S.COC=O | 67.7 ± 0.6 | -8.8 ± 0.6 |  |

NPC(O)(F)S

| product | barrier (kcal/mol) | reaction energy (kcal/mol) | kind |
|---|---|---|---|
| F.NPC(=O)S | 32.9 ± 0.4 | -2.4 ± 0.4 | loss of hydrogen fluoride |
| F.NPC(O)=S | 33.2 ± 0.4 | 0.2 ± 0.4 | loss of hydrogen fluoride |
| NPC(=O)F.S | 40.1 ± 0.4 | -1.6 ± 0.4 | loss of hydrogen sulfide |
| F.N/P=C(\O)S | 40.4 ± 0.5 | 7.6 ± 0.4 | loss of hydrogen fluoride |
| NPC(F)=S.O | 41.7 ± 0.4 | 9.0 ± 0.4 | loss of water |
| N/P=C(/O)F.S | 57.9 ± 0.4 | 22.4 ± 0.4 | loss of hydrogen sulfide |

C[C@H]1C[C@H](Cl)C[C@@H]1CF

| product | barrier (kcal/mol) | reaction energy (kcal/mol) | kind |
|---|---|---|---|
| C[C@H]1CC=C[C@@H]1CF.Cl | 53.5 ± 0.6 | 18.7 ± 0.6 | loss of hydrogen chloride |
| C[C@H]1C=CC[C@@H]1CF.Cl | 57.4 ± 0.6 | 18.7 ± 0.6 | loss of hydrogen chloride |
| C=C1C[C@@H](Cl)C[C@@H]1C.F | 63.0 ± 0.6 | 11.6 ± 0.6 | loss of hydrogen fluoride |
| C[C@H]1CC[C@H](Cl)[C@@H]1CF | 68.8 ± 0.6 | 0.7 ± 0.6 |  |
| C[C@H]1C[C@H](Cl)CC[C@@H]1F | 86.7 ± 0.6 | -8.6 ± 0.6 |  |

B/C=C(\C)C(=C)CCO

| product | barrier (kcal/mol) | reaction energy (kcal/mol) | kind |
|---|---|---|---|
| BCC1(C)OCCC1=C | 43.0 ± 0.6 | -4.4 ± 0.6 |  |
| B/C=C(\C)C(=C)C.C=O | 45.9 ± 0.6 | 18.1 ± 0.6 | loss of formaldehyde |
| C=C(CCO)C1(C)BC1 | 52.6 ± 0.6 | 18.4 ± 0.6 |  |
| BOCCC(=C)C(=C)C | 63.6 ± 0.6 | -30.5 ± 0.6 |  |
| BC/C(C)=C1/CCOC1 | 64.2 ± 0.6 | -3.4 ± 0.6 |  |
| B/C=C(\C)C(=C)C=C.O | 70.5 ± 0.6 | 12.4 ± 0.6 | loss of water |

CC(=C=O)CF.CC(CO)CCl

| product | barrier (kcal/mol) | reaction energy (kcal/mol) | kind |
|---|---|---|---|
| C/C(CF)=C(/O)OCC(C)CCl | 30.0 ± 0.8 | -15.9 ± 0.8 | addition |
| C/C(CF)=C(/O)C(C)(CO)CCl | 90.8 ± 0.9 | -14.3 ± 0.8 | addition |